Isomers, calculated energies in kcal/mol (electronic energies, gas phase; best shapes found; from a machine-learned potential, ±0.6 kcal/mol)

CC[C@]12CS[C@H](C1)C2=O < C=C(CC)C(=O)CC=S < C=CSCC(=C=O)CC
0.0, 6.2, 15.1

C/C=C(/OC)[C@H]1OC[C@@H](C)S1 < CO/C(=C\O)C(C)CC(C)=S < C=C(C)SC(O)/C(=C\C)OC < C=C(C)S[C@H]1O[C@@]1(CC)OC
0.0, 2.1, 7.0, 15.7

C=C1CC(C)OC1=S < C=C1C=CCSC1O < C=CCC(=C)C(=O)S < C=CCC(=C)C(O)=S < OC1=C2CCC(C2)S1 < OC1=C2CC(CS1)C2
0.0, 8.0, 10.6, 11.7, 37.7, 48.5

CC1=NCC=CC1(C)C < CC1N=CC=CC1(C)C < C=C1NCC=CC1(C)C
0.0, 1.2, 7.2